Easiest reactions found, calculated (gas phase, electronic energies; reactants and products apart; closed-shell steps only)

reaction, barrier, reaction energy (kcal/mol)
O=C=CCOC(F)(F)F.c1c[nH]cn1 >> O/C(=C/COC(F)(F)F)c1cnc[nH]1  44.3 ± 1.0  -23.0 ± 1.0
O=C=CCOC(F)(F)F.c1c[nH]cn1 >> O=C=C[C@@H](OC(F)(F)F)[C@@H]1N=CCN1  66.2 ± 1.0  0.0 ± 1.0
O=C=CCOC(F)(F)F.c1c[nH]cn1 >> O=C[C@@H](COC(F)(F)F)[C@H]1C=NC=N1  68.9 ± 1.0  -6.4 ± 1.0
C=C(O)[C@@H](O)[C@@]1(C)NP1 >> C=C(O)C(O)/C(C)=[NH+]/[PH-]  33.5 ± 0.6  11.7 ± 0.6
C=C(O)[C@@H](O)[C@@]1(C)NP1 >> C[C@]1(O)[C@@H](O)[C@@]2(C)NP12  45.3 ± 2.1  -8.8 ± 0.6
C=C(O)[C@@H](O)[C@@]1(C)NP1 >> C[C@@]12PN1[C@](C)(O)[C@H]2O  69.0 ± 0.6  9.6 ± 0.6
C=C(O)[C@@H](O)[C@@]1(C)NP1 >> C=C(O)C=O.CC1NP1  78.3 ± 0.7  15.5 ± 0.6
CS(=O)CC=C=O.[SiH4] >> CS(=O)CC([SiH3])C=O  26.4 ± 0.6  -30.9 ± 0.6
CNOC1C=N1.FC1C=C1S >> CNO[C@@H]1N[C@H]1[C@H]1C(=S)[C@@H]1F  17.2 ± 0.8  -35.2 ± 0.8
CNOC1C=N1.FC1C=C1S >> CNO/C=C/NSC1=CC1F  26.8 ± 0.8  -28.5 ± 0.8
CNOC1C=N1.FC1C=C1S >> CNO[C@@H]1CN1[C@@H]1C(=S)[C@H]1F  27.1 ± 0.8  -26.3 ± 0.8
CNOC1C=N1.FC1C=C1S >> CNO[C@@H]1CN1[C@H]1C(F)=C1S  34.0 ± 0.8  -14.7 ± 0.8
NCON[C]C1=CC1 >> N=C(OCN)C1=CC1  22.2 ± 2.1  -74.6 ± 0.6
NCON[C]C1=CC1 >> C1=C(C2NCON2)C1  34.2 ± 0.6  -32.1 ± 0.6
NCON[C]C1=CC1 >> CC=C=C=NOCN  37.0 ± 0.6  -44.0 ± 0.6
NCON[C]C1=CC1 >> NCON=C=C1CC1  40.8 ± 0.6  -37.2 ± 0.6
Br.NCC=C=O >> NCCC(=O)Br  9.1 ± 0.4  -30.2 ± 0.5
Br.NCC=C=O >> NC/C=C(/O)Br  31.3 ± 0.4  -9.9 ± 0.5
Br.NCC=C=O >> NC/C=C(\O)Br  34.9 ± 0.4  -15.4 ± 0.5
CC(=O)CC(C)=C=O.Oc1ccccc1 >> CC(=O)CC(C)C(=O)Oc1ccccc1  32.7 ± 0.6  -36.6 ± 0.6
CC(=O)CC(C)=C=O.Oc1ccccc1 >> CC(=O)C[C@@]1(C)C(=O)[C@H]2C=C[C@]1(O)C=C2  40.1 ± 0.6  -6.4 ± 0.6
CC(=O)CC(C)=C=O.Oc1ccccc1 >> C=C(CC(C)=C=O)OC1(O)C=CC=CC1  56.3 ± 0.6  28.3 ± 0.6
CP(C)C.O=C=CCC1CCC1 >> CP(C)CC(=O)CCC1CCC1  61.6 ± 0.8  -28.4 ± 0.8
C=NC(N)O.N#CC1=C[SiH2]1 >> N#CC1(C/N=C(/N)O)C[SiH2]1  24.9 ± 0.7  -46.3 ± 0.7
C=NC(N)O.N#CC1=C[SiH2]1 >> N=C(C/N=C(/N)O)C1=C[SiH2]1  37.3 ± 0.7  -29.2 ± 0.7
CS(=O)(=O)C(=C=O)Cc1ccc(Cl)cc1 >> C=S(=O)(O)C(=C=O)Cc1ccc(Cl)cc1  69.8 ± 1.1  48.4 ± 1.1
CS(=O)(=O)C(=C=O)Cc1ccc(Cl)cc1 >> CS1(=O)=C2CC3(C=CC(Cl)=CC3O1)C2=O  90.0 ± 1.1  77.1 ± 1.1
CS(=O)(=O)C(=C=O)Cc1ccc(Cl)cc1 >> CS(=O)(=O)C(=C=O)/C=C1/C=CC(Cl)=CC1  97.5 ± 1.1  27.2 ± 1.1
C#CCCC=C=O.C=CN(C)C >> C#CC/C=C\C(=O)C(C)N(C)C  40.5 ± 0.8  -24.2 ± 0.8
C#CCCC=C=O.C=CN(C)C >> C#CC/C=C/C(=O)C(C)N(C)C  45.1 ± 0.9  -25.9 ± 0.8
COC(C)=C=O.c1ccoc1 >> CO[C@@]1(C)C(=O)[C@@H]2C=C[C@H]1O2  29.1 ± 0.5  -22.9 ± 0.4
COC(C)=C=O.c1ccoc1 >> C=C(OC)C(=O)C1C=COC1  39.1 ± 0.4  -23.9 ± 0.4
COC(C)=C=O.c1ccoc1 >> CC(=C=O)OCC1C=CCO1  65.6 ± 0.4  -5.2 ± 0.4